Addition, calculated barrier and reaction energy (electronic energies, gas phase; relative to separate molecules; closed-shell steps only)

barrier, reaction energy in kJ/mol
BC.C=C(C)C=C=O | C=C(C)/C=C\OBC | 31 ± 2 | -237 ± 2
CN(C)/C=C/c1ccncc1.O=[O+][O-] | CN(C)/C=C/c1ccnc(OOO)c1 | 115 ± 9 | -226 ± 4
CN(C)/C=C/C#N.c1c[nH]cn1 | CN(C)/C(=C/C#N)C1N=CCN1 | 253 ± 4 | +29 ± 4
CC(C)C=C=O.CS | CC(C)CC(=O)CS | 274 ± 2 | -121 ± 2
Br.C=C=O | C=C(O)Br | 155 ± 1 | -35 ± 2
CN(C)/C=C/OC(F)(F)F.S | CN(C)C(S)COC(F)(F)F | 100 ± 3 | -76 ± 3
C=P.CN(C)/C=C\Cl | C=PC(CCl)N(C)C | 152 ± 2 | -95 ± 2
O=C=CC1CCC1.S | O=CC(S)C1CCC1 | 197 ± 9 | -86 ± 2
Nc1ccccc1.O=C=CCO | NC1(C(=O)/C=C/O)C=CC=CC1 | 260 ± 9 | +11 ± 4
C=C=O.c1ccncc1 | O=C=CC1C=CNC=C1 | 254 ± 3 | +34 ± 3
F.O=C=CCl | O=C(F)CCl | 122 ± 1 | -146 ± 2
CN(C)/C=C/[SiH3].S | CN(C)C(S)C[SiH3] | 97 ± 2 | -65 ± 2
BO.CC#C/C=C/N(C)C | BOC(CC#CC)N(C)C | 128 ± 3 | -47 ± 3
Cc1ccc(C=C=O)cc1.F | C[C@H]1C=CC(C=C=O)=C[C@@H]1F | 253 ± 3 | +85 ± 3
C=P.CN(C)/C=C/CC(=O)O | C=POC(O)C/C=C/N(C)C | 187 ± 3 | -46 ± 3